Dissociation, calculated barrier (gas phase, no zero-point energy)

(barrier; kJ/mol)
CN/C(O)=C(/N)C(C)Cl → C/C=C(N)/C(O)=[NH+]/C.[Cl-]: 52 ± 3
OC[Br+]CC1CC1 → BrCC1CC1.C=[OH+]: 53 ± 2
C/C=N/C(Cl)(CC)NC → C/C=N/C(CC)=[NH+]\C.[Cl-]: 68 ± 3
CCC(CN)NCCl → C=[NH+]C(CC)CN.[Cl-]: 107 ± 2
CN/C(O)=C(/N)C(C)Cl → C/C=C(N)\C(O)=[NH+]\C.[Cl-]: 29 ± 3
C#COC(O)=C=O → C#CO[C]O.[C-]#[O+]: 72 ± 1
C/C(=C(\N)NO)C1(Cl)C=C1 → CC(=C1C=C1)/C(N)=[NH+]/O.[Cl-]: 31 ± 3
OC/N=N\C(=S)C#CCl → [N-]=NCO.[S+]#CC#CCl: 142 ± 9